Easiest reactions found, calculated (electronic energies, gas phase; relative to the pair in contact; products in contact; closed-shell steps only)

ClC1=CCC1.[CH2-]C#N
* N#CCC1CC[C-]1Cl, barrier 9.6 ± 0.6 kcal/mol, reaction energy -11.8 ± 0.6 kcal/mol
* N#CCC1=CCC1.[Cl-], barrier 12.8 ± 0.6 kcal/mol, reaction energy -55.4 ± 0.6 kcal/mol
* CC#N.ClC1=[C-]CC1, barrier 15.9 ± 0.6 kcal/mol, reaction energy +10.1 ± 0.6 kcal/mol
* N#CCCC/C=[C-]/Cl, barrier 31.6 ± 0.6 kcal/mol, reaction energy -20.0 ± 0.6 kcal/mol
* C=C=CCCC#N.[Cl-], barrier 32.2 ± 0.7 kcal/mol, reaction energy -54.0 ± 0.6 kcal/mol

* * *

C#CCC1=CCC1.[Br-]
* C#CC/[C-]=C/CCBr, barrier 57.1 ± 0.6 kcal/mol, reaction energy +52.2 ± 0.6 kcal/mol
* C#CCC(=[CH-])CCBr, barrier 58.0 ± 0.6 kcal/mol, reaction energy +54.2 ± 0.6 kcal/mol
* BrCC1=CCC1.[C-]#C, barrier 64.1 ± 0.6 kcal/mol, reaction energy +60.1 ± 0.6 kcal/mol
* C#CC/C(=C\Br)C[CH2-], barrier 78.4 ± 0.6 kcal/mol, reaction energy +65.4 ± 0.7 kcal/mol

* * *

N#CC1=CCC1.[CH2-]C#N
* N#CCC1CC[C-]1C#N, barrier 2.5 ± 0.6 kcal/mol, reaction energy -22.2 ± 0.6 kcal/mol
* CC#N.N#CC1=CC[CH-]1, barrier 16.4 ± 0.7 kcal/mol, reaction energy +8.3 ± 0.7 kcal/mol
* [CH-]=C(C#N)CCCC#N, barrier 34.3 ± 0.7 kcal/mol, reaction energy -15.8 ± 0.6 kcal/mol
* [CH2-]/C(C#N)=C\CCC#N, barrier 34.4 ± 0.7 kcal/mol, reaction energy -30.6 ± 0.6 kcal/mol

* * *

C1=C(C2CO2)CC1.[F-]
* [O-]C(CF)C1=CCC1, barrier 13.8 ± 0.6 kcal/mol, reaction energy -5.8 ± 0.6 kcal/mol
* [O-]CC(F)C1=CCC1, barrier 14.6 ± 0.6 kcal/mol, reaction energy -3.8 ± 0.6 kcal/mol
* [O-]C/C=C1\CCC1F, barrier 18.7 ± 0.6 kcal/mol, reaction energy -1.2 ± 0.6 kcal/mol
* F.[O-]/C=C/C1=CCC1, barrier 39.9 ± 2.1 kcal/mol, reaction energy -49.4 ± 0.6 kcal/mol
* F.[O-]/C=C\C1=CCC1, barrier 41.4 ± 2.1 kcal/mol, reaction energy -37.1 ± 0.6 kcal/mol
* [CH2-]O/C=C1\CCC1F, barrier 42.0 ± 0.6 kcal/mol, reaction energy +31.2 ± 0.6 kcal/mol
* [CH2-]/C(=C\CF)C1CO1, barrier 45.3 ± 0.6 kcal/mol, reaction energy +4.6 ± 0.6 kcal/mol

* * *

C[S-].N#CC1=CCC1
* CSC1CC[C-]1C#N, barrier 0.4 ± 0.6 kcal/mol, reaction energy -1.4 ± 0.6 kcal/mol
* CSC1=CCC1.[C-]#N, barrier 31.4 ± 0.6 kcal/mol, reaction energy +1.5 ± 0.6 kcal/mol
* [CH2-]/C(C#N)=C\CSC, barrier 33.2 ± 0.7 kcal/mol, reaction energy -9.4 ± 0.6 kcal/mol

* * *

C1=C(c2ccncc2)CC1.CC#[O+]
* C/C=[O+]/C1CC=C1c1ccncc1, barrier 22.8 ± 0.9 kcal/mol, reaction energy -4.2 ± 0.9 kcal/mol